Calculated barriers (electronic energies, gas phase; relative to separate molecules)

reactant: [CH:1](=[O:2])[CH:3]=[O:4].[FH:5]
product: [C@@H:1]1([F:5])[O:2][C@@H:3]1[OH:4]
bonds: broken F5-H6; formed C1-F5, O2-C3, O4-H6
barrier: 28.2 ± 0.4 kcal/mol

reactant: O=C[CH:1]=[O:2].[FH:3]
product: O=C[CH:1]([OH:2])[F:3]
bonds: broken F3-H4; formed C1-F3, O2-H4
barrier: 36.7 ± 0.3 kcal/mol

reactant: CC[OH:3].c1coc([C:1]#[N:2])c1
product: CC[O:3][C:1](c1ccco1)=[NH:2]
bonds: broken O3-H4; formed C1-O3, N2-H4
barrier: 50.8 ± 0.7 kcal/mol

reactant: CC[OH:3].N#Cc1c[cH:1][cH:2]o1
product: CC[O:3][CH:1]1C=C(C#N)O[CH2:2]1
bonds: broken O3-H4; formed C1-O3, C2-H4
barrier: 62.0 ± 0.8 kcal/mol

reactant: CC[OH:3].N#C[c:2]1occ[cH:1]1
product: CC[O:3][C:2]1(C#N)OC=C[CH2:1]1
bonds: broken O3-H4; formed C1-H4, C2-O3
barrier: 62.4 ± 0.7 kcal/mol

reactant: N#C[c:1]1cc[cH:2]o1.OC[CH3:3]
product: N#C[C:1]1([CH2:3]CO)C=C[CH2:2]O1
bonds: broken C3-H4; formed C1-C3, C2-H4
barrier: 68.8 ± 0.7 kcal/mol

reactant: C(=[O:3])[OH:4].CO[CH:1]=[O:2]
product: CO[CH:1]([OH:2])[O:3]C=[O:4]
bonds: broken O4-H5; formed C1-O3, O2-H5
barrier: 13.8 ± 0.3 kcal/mol

reactant: C[O:2][CH:1]=O.O=C[OH:3]
product: C[OH:2].O=C[O:3][CH:1]=O
bonds: broken C1-O2, O3-H4; formed C1-O3, O2-H4
barrier: 42.9 ± 0.3 kcal/mol

reactant: CC(=O)[c:1]1cc[cH:2]o1.CN(C)[CH:4]=[CH2:3]
product: CC(=O)[C@@:1]12C=C[C@@H:2](O1)[C@@H:4](N(C)C)[CH2:3]2
bonds: formed C1-C3, C2-C4
barrier: 31.2 ± 0.9 kcal/mol

reactant: C=[CH:3]N(C)C.CC(=O)[c:1]1cc[cH:2]o1
product: C=[C:3](N(C)C)[C:1]1(C(C)=O)C=C[CH2:2]O1
bonds: broken C3-H4; formed C1-C3, C2-H4
barrier: 60.8 ± 0.9 kcal/mol

reactant: C[C:1](CC=O)=[O:2].N[NH2:3]
product: C[C:1](CC=O)([OH:2])[NH:3]N
bonds: broken N3-H4; formed C1-N3, O2-H4
barrier: 25.4 ± 0.6 kcal/mol

reactant: CC/C(=C(\CC)[OH:3])[CH2:2][O:1]CC
product: CCC(C(CC)=[O:3])=[CH2:2].CC[OH:1]
bonds: broken O1-C2, O3-H4; formed O1-H4
barrier: 31.6 ± 0.5 kcal/mol

reactant: CC/C([CH2:3][O:2][CH2:1]C)=[C:4](/O)CC
product: CCC(=[CH2:3])[CH:4](O)CC.C[CH:1]=[O:2]
bonds: broken C1-H5, O2-C3; formed C4-H5
barrier: 53.6 ± 0.5 kcal/mol

reactant: C[NH:3]C.NC[CH:1]=[O:2]
product: C[N:3](C)[CH:1](CN)[OH:2]
bonds: broken N3-H4; formed C1-N3, O2-H4
barrier: 23.6 ± 0.5 kcal/mol

reactant: C[NH:4]C.N[CH2:3][CH:1]=[O:2]
product: C[N:4](C)[CH:3](N)[CH2:1][OH:2]
bonds: broken C3-H5, N4-H6; formed C1-H5, O2-H6, C3-N4
barrier: 45.6 ± 0.5 kcal/mol

reactant: C[NH:3][CH3:4].NC[CH:1]=[O:2]
product: C[NH:3][CH:1](CN)[O:2][CH3:4]
bonds: broken N3-C4; formed C1-N3, O2-C4
barrier: 57.3 ± 0.5 kcal/mol

reactant: C[NH:3]C.N[CH2:2][CH:1]=O
product: C[N:3](C)[CH:1]=O.N[CH3:2]
bonds: broken C1-C2, N3-H4; formed C1-N3, C2-H4
barrier: 63.1 ± 0.5 kcal/mol

reactant: CN[CH3:3].NC[CH:1]=[O:2]
product: CN[CH2:3][CH:1](CN)[OH:2]
bonds: broken C3-H4; formed C1-C3, O2-H4
barrier: 76.0 ± 0.5 kcal/mol

reactant: CN[CH3:2].NC[CH:1]=O
product: CN[CH2:2][C:1](=O)CN.[H:3][H:4]
bonds: broken C1-H3, C2-H4; formed C1-C2, H3-H4
barrier: 81.1 ± 0.5 kcal/mol

reactant: COc1c[cH:1][cH:2]o1.C[BH2:3]
product: COC1=C[CH:1]([BH:3]C)[CH2:2]O1
bonds: broken B3-H4; formed C1-B3, C2-H4
barrier: 6.0 ± 0.6 kcal/mol

reactant: B[CH3:3].CO[c:1]1cc[cH:2]o1
product: B[CH2:3][C:1]1(OC)C=C[CH2:2]O1
bonds: broken C3-H4; formed C1-C3, C2-H4
barrier: 40.5 ± 0.6 kcal/mol